Loss of hydrogen sulfide, calculated reaction energy (gas phase, electronic energies; products apart; closed-shell steps only; ±0.6 kcal/mol)

reaction energy in kcal/mol
CCCSC(=O)C(S)S → CCCSC(=O)C=S.S: 22.1
S[C@@]12CCO[C@@H]1CC2 → C1=C2CCOC2C1.S: 40.6
N/C(=C\CS)C(O)=C=O → C=CC(=N)C(O)=C=O.S: 14.2
C=C(S)/C(C)=C/OC → C#C/C(C)=C/OC.S: 32.8
P[C@@H](S)C#CSS[C@@H]1CN1 → P=CC#CSSC1CN1.S: 12.4
NCC1=C[C@@H](N)[C@](S)(Cl)C1 → NCC1=CC(N)C(Cl)=C1.S: 18.0